Lowest calculated barriers found (gas phase, electronic energies; reactants and products apart; closed-shell steps only)

reaction, barrier, reaction energy (eV)
COC(C)(C=O)NCSC >> CO[C@]1(C)[C@@H](O)N1CSC  2.77 ± 0.03  0.69 ± 0.03
COC(C)(C=O)NCSC >> CO/C(C)=N/CSC.[C-]#[O+].[H][H]  2.94 ± 0.03  0.75 ± 0.03
COC(C)(C=O)NCSC >> COC(C)(C=O)[NH+](C)C[S-]  3.21 ± 0.03  1.10 ± 0.03
C#CC/C=[O+]\Cc1ccc(Cl)cc1 >> C#CC[C@H]1OCC2=C[CH+]C(Cl)=C[C@@H]21  1.14 ± 0.04  0.29 ± 0.04
COCBNSC(C)(N)CN >> C=N.COCBNSC(C)N  4.21 ± 0.03  1.10 ± 0.03
C#CC(F)F.c1cc[nH]c1 >> FC(F)C1=C[C@H]2C=C[C@@H]1N2  1.09 ± 0.03  -0.49 ± 0.03
C#CC(F)F.c1cc[nH]c1 >> FC(F)=C=CC1CC=CN1  1.75 ± 0.03  0.16 ± 0.03
C#CC(F)F.c1cc[nH]c1 >> C=C(C(F)F)C1C=CN=C1  2.17 ± 0.03  -1.12 ± 0.03
C#CC(F)F.c1cc[nH]c1 >> FC(F)C#CC1C=CCN1  2.18 ± 0.03  0.12 ± 0.03
C#CC(F)F.c1cc[nH]c1 >> FC(F)/C=C/C1C=CN=C1  2.19 ± 0.03  -1.11 ± 0.03
NCC(=O)CCC=O >> NCC1(O)CC=CO1  1.87 ± 0.03  0.24 ± 0.02
NCC(=O)CCC=O >> N/C=C1/CCC(O)O1  2.04 ± 0.02  0.13 ± 0.02
NCC(=O)CCC=O >> NCC1=CCC(O)O1  2.07 ± 0.03  0.29 ± 0.02
NCC(=O)CCC=O >> N/C=C1\CCC(O)O1  2.14 ± 0.02  0.24 ± 0.02
NCC(=O)CCC=O >> NCC1CCC(=O)O1  2.67 ± 0.02  -0.75 ± 0.02
NCC(=O)CCC=O >> N/C=C(/O)CCC=O  2.99 ± 0.02  0.47 ± 0.02
NCC(=O)CCC=O >> NCC(=O)C/C=C/O  3.12 ± 0.03  0.51 ± 0.03
NCC(=O)CCC=O >> CCC(=O)CNC=O  3.26 ± 0.02  -0.64 ± 0.02
NCC(=O)CCC=O >> NCC(=O)C/C=C\O  3.33 ± 0.02  0.28 ± 0.02
NCC(=O)CCC=O >> NC/C(O)=C/CC=O  3.35 ± 0.02  0.53 ± 0.02
NCC(=O)CCC=O >> C=CC(=O)CN.C=O  3.54 ± 0.02  1.44 ± 0.02
NCC(=O)CCC=O >> N[C@H]1C(=O)CC[C@H]1O  3.87 ± 0.03  -0.46 ± 0.02
C#CO.C=P >> CPC=C=O  0.03 ± 0.02  -2.89 ± 0.02
C#CO.C=P >> O=C=CCP  0.40 ± 0.02  -2.42 ± 0.02
C#CO.C=P >> C#COPC  1.14 ± 0.02  -1.56 ± 0.02
C#CO.C=P >> C#COCP  1.82 ± 0.02  -0.61 ± 0.02